Ring opening: 15 computed examples (gas phase, electronic energies)

reaction energy in kcal/mol
- C1=C2CCN(N2)S1 → N=C1[CH-][S+]=NCC1: -53.4 ± 0.5
- CC(Cl)CC1=CCC1 → C=CC(=C)CC(C)Cl: -10.2 ± 0.6
- CN[C@@](N)(Cl)[C@H]1C=CC1 → C=C/C=C/C(N)(Cl)NC: -8.6 ± 0.6
- C[C@@H]1C(F)=N[C@H]1Cl → C/C=C(F)/N=C/Cl: -3.2 ± 0.5
- ClC1=CSC1 → C=C(Cl)C=S: -2.6 ± 0.4
- C1=CC2=C(NO1)NO2 → N=c1[nH]occc1=O: -85.2 ± 0.6
- C/C(N)=C\C1=CN1 → CC(=[NH2+])C=C=C[NH-]: -6.4 ± 0.5
- FC1NCOC2=C1NC2 → C=C1OCNC(F)C1=N: -21.4 ± 0.6
- O=c1[nH][nH]sc(=O)c1=O → N=[NH+]C(=O)C(=O)C([O-])=S: +33.9 ± 0.6
- ClN1ON2ON=C12 → O=NC1=NON1Cl: -59.4 ± 2.1
- O=C=C1SC1(Cl)Br → [O-]C#C/[S+]=C(\Cl)Br: +13.1 ± 0.5
- C=C1NC(C)N1 → C=C([NH-])/[NH+]=C\C: +29.2 ± 0.4
- O=C1OC2=C(C2)NS1 → C=C1[C]NSC(=O)O1: -23.9 ± 0.6
- C/C=C(/[C@@H]1C=CN1)N1N[C@@H]1C → C/C=C(/C=C/C=N)N1NC1C: -23.6 ± 0.8
- CN(N)C1=CN(N)N1 → CN(N)C(=N)/C=N/N: -48.3 ± 0.6